Isomers by computed energy, kcal/mol (electronic energies, gas phase; best shapes found; ±0.5 kcal/mol)

NC1=CC(O)C[SiH2]1  0.0
C=C(N)[SiH2]CC=O  6.7
N[C@]12C[C@H](C[SiH2]1)O2  16.6